Calculated reactions (electronic energies, gas phase)

Reactions of CC[C@@](F)(Cl)[C@H]1C=C[C@H]2C[C@H]21

| product | barrier (eV) | kind |
|---|---|---|
| CC[C@@](F)(Cl)[C@H]1[C@H]2C=CC[C@H]21 | 1.93 ± 0.09 | [1,3] shift of a group |
| CCC(F)(Cl)C1=CC=CCC1 | 2.38 ± 0.03 |  |
| CCC(F)(Cl)C1=CCC=CC1 | 2.45 ± 0.03 |  |
| C=C1CC=C[C@@H]1[C@](F)(Cl)CC | 2.75 ± 0.09 |  |
| C/C=C(\Cl)[C@H]1C=C[C@H]2C[C@@H]12.F | 2.77 ± 0.03 | loss of hydrogen fluoride |
| CC[C@@](F)(Cl)[C@@H]1C=CC=CC1 | 2.95 ± 0.04 |  |
| C=C1C=C[C@H]([C@](F)(Cl)CC)C1 | 2.98 ± 0.09 |  |
| CC[C@@](F)(Cl)[C@H]1[C@@H]2C[C@H]3[C@@H]2[C@H]31 | 3.96 ± 0.09 |  |